[R]C(C=C)OC#N: computed barriers for 6 substituents R (gas phase, no zero-point energy; products apart; closed-shell steps only; lowest routes found; from a machine-learned potential, ±0.7 kcal/mol)

R = methylsulfonyl: C=CC(OC#N)S(C)(=O)=O → C=C=CS(C)(=O)=O.N#CO

R,barrier / kcal/mol,reaction energy / kcal/mol
hydroxy,53.9,33.9
isopropyl,63.7,29.3
cyclobutyl,64.7,29.2
carboxymethyl,68.1,28.4
methylsulfinyl,68.6,23.6
methylsulfonyl,70.9,22.8